Easiest reactions found, calculated (electronic energies, gas phase; ±2 kJ/mol)

From CC(C)N1O[SiH2]C1O

| product | barrier (kJ/mol) | reaction energy (kJ/mol) |
|---|---|---|
| CC(C)/[N+](=C/O)[SiH2][O-] | 111 | -218 |
| CC(C)/[N+](=C/O)O[SiH2-] | 183 | +136 |
| CC(C)/[N+]([O-])=C(\O)[SiH3] | 236 | +84 |